Calculated reaction energies (gas phase, electronic energies; products apart; closed-shell steps only)

C[C:3]#C[C@@H:1]1N[C@@H:2]1[NH2:4]>>C[CH:3]=C=[CH:1]N[CH:2]=[NH:4]
broken C1–C2, N4–H5; formed C3–H5
ΔE -18.7 ± 0.5 kcal/mol

CC#C[C@@H:1]1[NH:2][C@@H:3]1N>>CC#C[CH2:1][C:3](N)=[NH:2]
broken C1–N2, C3–H4; formed C1–H4
ΔE -28.5 ± 0.5 kcal/mol

CC#C[C@@H]1[NH:1][C@@H:2]1[NH2:3]>>CC#CC1[N:1]=[CH:2]1.[NH3:3]
broken N1–H4, C2–N3; formed N3–H4
ΔE 25.3 ± 0.5 kcal/mol

CC#C[C@@H:1]1[NH:2][C@@H:3]1N>>CC#C[C:1](=[NH:2])[CH2:3]N
broken C1–H4, N2–C3; formed C3–H4
ΔE -17.4 ± 0.5 kcal/mol

Clc1ccc([C@@H:1]2[NH:2][C@H:3]2Cc2ccccc2)cc1>>Clc1ccc(/[CH:1]=[N:2]/[CH2:3]Cc2ccccc2)cc1
broken C1–C3, N2–H4; formed C3–H4
ΔE -12.9 ± 1.2 kcal/mol